Calculated relative energies of isomers, kcal/mol (electronic energies, gas phase; best shapes found; machine-learned potential)

isomer,energy
C=Cc1cnco1,0.0
[C-]#[N+]/C=C(\O)C=C,27.4 ± 0.5
C=CC=C=NC=O,29.8 ± 0.5
C1=NC2CC=C2O1,46.1 ± 0.5
C=C=C=C/N=C\O,46.2 ± 0.6
C1=CC12C=NCO2,52.7 ± 0.5
O=CN1C=C=CC1,58.3 ± 0.5
C1=NC2CC=C1O2,74.0 ± 0.5

isomer,energy
C[C@H]1CCC[C@@H]1[SiH3],0.0
CCC/C(C)=C/[SiH3],12.0 ± 0.5
C[C@H]1C[C@]1(C)C[SiH3],19.4 ± 0.5

isomer,energy
N[SiH2]C(=S)C(O)(O)O,0.0
NOC(O)(O)C([SiH3])=S,68.2 ± 0.6
OC1(O)O[NH2+]C1([SiH3])[S-],82.1 ± 0.6
NOC(O)(O)C(=[SiH2])S,85.7 ± 0.6

isomer,energy
C=C=C(C=C)OC,0.0
C#CC1(OC)CC1,11.9 ± 0.3
COC=C=C1CC1,19.4 ± 0.3
C=C1[C@H]2C[C@@]12OC,25.5 ± 0.3
C#C[C-](CC)[O+]=C,42.2 ± 0.3

isomer,energy
CC1=C(Cl)CC(F)=C1,0.0
C=C1C=C(F)CC1Cl,1.5 ± 0.6
CC1=CC(F)=CC1Cl,1.6 ± 0.6
CC1(Cl)C=CC(F)=C1,3.2 ± 0.6
CC1=CC(Cl)C(F)=C1,4.2 ± 0.6

isomer,energy
C/C(S)=C(\C#N)CF,0.0
CC(=S)C=C=NCF,21.1 ± 0.6
CC#C/C(S)=N/CF,32.4 ± 0.6
CC(=S)C#CNCF,34.0 ± 0.6
CC(S)=C=C=NCF,38.6 ± 0.6
C=C(S)C#CNCF,41.0 ± 0.6
C/C(S)=C\[C]/N=C\F,50.1 ± 0.6